Lowest calculated barriers found (electronic energies, gas phase; reactants and products apart; ±0.5 kcal/mol)

Start: C=C=CCC=C.OC/C=C(\F)Br
* C=C=CCCCC(F)(Br)/C=C/O, energy change -35.5 kcal/mol, barrier 34.3 kcal/mol  (addition)
Start: BCCNCCO
* OCC1BCCN1.[H][H], energy change 8.5 kcal/mol, barrier 27.3 kcal/mol  (loss of hydrogen)
* [BH2-]=CC[NH2+]CCO, energy change 22.1 kcal/mol, barrier 42.2 kcal/mol  ([1,3] hydrogen shift)
* BC(CO)NCC, energy change 3.6 kcal/mol, barrier 46.8 kcal/mol
* BCCN.C=CO, energy change 14.0 kcal/mol, barrier 70.3 kcal/mol
* BCCNC=C.O, energy change 5.8 kcal/mol, barrier 72.4 kcal/mol  (loss of water)
Start: CCN=C=S.ClCN1C=CS1
* C/C=N\C(=S)C1CSN1CCl, energy change -11.9 kcal/mol, barrier 37.9 kcal/mol  (addition)
* CCN1C=CN(CCl)SC1=S, energy change -37.1 kcal/mol, barrier 54.9 kcal/mol